Isomers by computed energy, kcal/mol (gas phase, no zero-point energy; best shapes found; from a machine-learned potential, ±0.6 kcal/mol)

O[C@H]1[C@@H](O)CBO[C@@H]1S  0.0
OBC[C@H](O)[C@H](O)C=S  9.0
OC1C[BH-]2[OH+]C2(S)C1O  34.1
O=CC(O)C[BH-]1[OH+]C1S  46.5
O=CC(O)C/[BH-]=C(\[OH2+])S  78.4